Calculated barriers for different R in [R]CC(=O)OC(C)CO (electronic energies, gas phase; products apart; closed-shell steps only; lowest routes found)

R = bromo: CC(CO)OC(=O)CBr → C/C=C\O.O=C(O)CBr

barrier, reaction energy (kcal/mol)
R = bromo, 51.8 ± 0.6, 15.4 ± 0.6
R = phenyl, 53.2 ± 0.6, 14.0 ± 0.6
R = H, 53.6 ± 0.3, 14.1 ± 0.3
R = cyclopropyl, 54.0 ± 0.5, 14.2 ± 0.4
R = carboxymethyl, 54.3 ± 0.5, 16.1 ± 0.5
R = amino, 55.1 ± 0.6, 14.5 ± 0.6
R = trifluoromethoxy, 55.2 ± 0.9, 14.8 ± 0.9